Easiest reactions found, calculated (gas phase, no zero-point energy; products apart)

reaction, barrier, reaction energy (eV)
C#CCC(C)CC=S -> CC1C=C=CSCC1 | 1.51 ± 0.02 | -0.36 ± 0.02
C#CCC(C)CC=S -> C#C/C=C\C.C=CS | 2.13 ± 0.02 | 0.99 ± 0.02
C#CCC(C)CC=S -> C#CCC=C.C=CS | 2.18 ± 0.02 | 1.21 ± 0.02
C#CCC(C)CC=S -> C=C=C.C=CCC=S | 2.66 ± 0.02 | 1.14 ± 0.02
O=NN1NO1 -> N#[N+][O-].N=O | 0.85 ± 0.02 | -2.67 ± 0.02
O=NN1NO1 -> N=[N+]([O-])N=O | 1.07 ± 0.09 | -2.08 ± 0.02
O=NN1NO1 -> O=N/N=[NH+]\[O-] | 1.25 ± 0.09 | -1.76 ± 0.02
O=NN1NO1 -> O=N/N=[NH+]/[O-] | 1.36 ± 0.09 | -1.97 ± 0.02
C=C(CC)/C(=C\C)OC -> C=C/C(OC)=C(\C)CC | 1.74 ± 0.02 | 0.05 ± 0.02
C=C(CC)/C(=C\C)OC -> CCC1=C(OC)C(C)C1 | 2.03 ± 0.02 | 0.20 ± 0.02
C=C(CC)/C(=C\C)OC -> C=C.C=C=C(CC)OC | 3.13 ± 0.02 | 1.78 ± 0.02
C=C(CC)/C(=C\C)OC -> C=C1CCC1(CC)OC | 4.39 ± 0.09 | 0.35 ± 0.02